[1,3] hydrogen shift: 14 computed examples (gas phase, no zero-point energy; closed-shell steps only; ±0.7 kcal/mol)

barrier in kcal/mol
COCC(=O)OC(C)=O → CO/C=C(/O)OC(C)=O: 73
CC(=O)OCC(=O)OC(=O)CS(C)=O → [CH2-][S+](O)CC(=O)OC(=O)COC(C)=O: 52
C[Si](C)(C)CC(=O)OC(=O)CF → C[Si](C)(C)/C=C(\O)OC(=O)CF: 72
COCCC(=O)OC(=O)CBr → COCCC(=O)O/C(O)=C\Br: 72
C#CC(CC=O)C(C)C → C#CC(/C=C/O)C(C)C: 70
CC(=O)OC(=O)C[Si](C)(C)C → CC(=O)O/C(O)=C/[Si](C)(C)C: 70
CP(C)CC(=O)OC(=O)C[SiH3] → CP(C)CC(=O)O/C(O)=C/[SiH3]: 68
C=CCCC(=O)OC(=O)CC(N)=O → C=CCCC(=O)OC(=O)CC(=N)O: 47
NC(=O)CC(=O)OC(=O)CCF → N=C(O)CC(=O)OC(=O)CCF: 49
CC(=O)OC(=O)CB(O)O → CC(=O)O/C(O)=C/B(O)O: 67
C=C=C(S)/C(C)=N\C → C=CC(=S)/C(C)=N\C: 47
CSC(N)=C=C=NO → CSC(=N)C=C=NO: 45
C=CCCC(=O)OC(=O)Cc1ccco1 → C=CCCC(=O)O/C(O)=C\c1ccco1: 70
C#CCCC(=O)OC(=O)CC → C#CCCC(=O)O/C(O)=C\C: 77